[1,3] hydrogen shift, calculated reaction energy and barrier (gas phase, no zero-point energy; closed-shell steps only; machine-learned potential, ±0.02 eV)

(reaction energy, barrier; eV)
BCC1CO1>>[BH3-]CC1=[O+]C1  1.27  1.35
BCC(N)=O>>BCC(=N)O  0.48  1.96
CSCC(N=O)P(C)C>>C/[S+]=C\C(N[O-])P(C)C  1.04  2.07
CS(=O)(=O)CCN=O>>CS(=O)([O-])=CC[NH+]=O  1.35  2.09
CCCBCC(C)=O>>C=C(O)CBCCC  0.52  2.92
CC1=NCC1OC(=O)F>>C=C1NCC1OC(=O)F  0.25  3.31